Lowest calculated barriers found (electronic energies, gas phase; reactants and products apart; closed-shell steps only; from a machine-learned potential)

[BH3-]/[O+]=C\C=C\CC(C)=O
  BO/C=C\CCC(C)=O   activation energy 53 ± 3 kJ/mol; energy change -165 ± 3 kJ/mol  ([1,5] hydrogen shift)
  [BH3-]/[O+]=C\C=C\CC(=C)O   activation energy 302 ± 3 kJ/mol; energy change 37 ± 3 kJ/mol  ([1,3] hydrogen shift)

---

C=CC(C)(CN)C(N)=C=O
  C[C@@]1(CN)[C@H]2CC(=O)[C@]21N   activation energy 68 ± 3 kJ/mol; energy change -26 ± 3 kJ/mol
  C=C[C@@]1(C)CNC(=O)[C@H]1N   activation energy 174 ± 3 kJ/mol; energy change -169 ± 3 kJ/mol
  C/C=C(\C)C(N)=C=O.C=N   activation energy 214 ± 3 kJ/mol; energy change 65 ± 3 kJ/mol
  C[C@@H]1NC[C@]1(C)C(N)=C=O   activation energy 304 ± 3 kJ/mol; energy change 19 ± 3 kJ/mol

---

C=N[C@@H](C)[C@H](C)Cl
  C=N/C(C)=C/C.Cl   activation energy 236 ± 2 kJ/mol; energy change 73 ± 2 kJ/mol  (loss of hydrogen chloride)
  C=CC(C)N=C.Cl   activation energy 244 ± 2 kJ/mol; energy change 91 ± 2 kJ/mol  (loss of hydrogen chloride)
  C/C=N/C.C=CCl   activation energy 251 ± 2 kJ/mol; energy change 107 ± 2 kJ/mol
  C=NC(C)CCCl   activation energy 315 ± 2 kJ/mol; energy change 11 ± 2 kJ/mol
  C[C@@H]1NCC[C@@H]1Cl   activation energy 403 ± 2 kJ/mol; energy change -48 ± 2 kJ/mol

---

C=CCC=C=S.CSC(=N)Br
  Br.C=CCC=C=S.CSC#N   activation energy 172 ± 3 kJ/mol; energy change 42 ± 3 kJ/mol  (loss of hydrogen bromide)
  CS/C(Br)=N/C(C)CC=C=S   activation energy 224 ± 3 kJ/mol; energy change -105 ± 3 kJ/mol  (addition)
  CS/C(Br)=N/CCCC=C=S   activation energy 237 ± 3 kJ/mol; energy change -90 ± 3 kJ/mol  (addition)

---

C=C1[C@@H](O)C[C@]1(C)OF
  C=C1O[C@@](C)(F)C[C@@H]1O   activation energy 111 ± 3 kJ/mol; energy change -421 ± 3 kJ/mol
  C=C1[C@@H](O)CO[C@]1(C)F   activation energy 122 ± 3 kJ/mol; energy change -396 ± 3 kJ/mol
  C=C(F)C(O)CC(C)=O   activation energy 166 ± 9 kJ/mol; energy change -385 ± 3 kJ/mol
  C=C(C=O)C(C)(C)OF   activation energy 336 ± 3 kJ/mol; energy change -64 ± 3 kJ/mol

---

CC(C)(F)P12=CC1O2.CC=C=CPC
  C=C/C(=C\PC)C1CP(C(C)(C)F)O1   activation energy 146 ± 4 kJ/mol; energy change -159 ± 4 kJ/mol

---

C1=CCC=C1.COC(=O)/C=C\Br
  COC(=O)C(CBr)C1C=CC=C1   activation energy 126 ± 4 kJ/mol; energy change -118 ± 4 kJ/mol  (addition)
  COC(=O)CC(Br)C1C=CC=C1   activation energy 130 ± 4 kJ/mol; energy change -124 ± 4 kJ/mol  (addition)
  COC1=C[C@@H](Br)[C@@H]2C=CC[C@@H]2O1   activation energy 137 ± 4 kJ/mol; energy change -54 ± 4 kJ/mol  ([4+2] cycloaddition)
  CO[C@@]1(/C=C\Br)O[C@H]2C=C[C@@H]1C2   activation energy 150 ± 4 kJ/mol; energy change 33 ± 4 kJ/mol  ([4+2] cycloaddition)
  COC1=C[C@@H](Br)[C@H]2C=CC[C@H]2O1   activation energy 152 ± 4 kJ/mol; energy change -50 ± 4 kJ/mol  ([4+2] cycloaddition)
  COC(/C=C\Br)OC1C=CC=C1   activation energy 267 ± 4 kJ/mol; energy change 73 ± 4 kJ/mol  (addition)

---

C1=C2[C-]3CC[N+]123.CC1=CC1C
  C[C@@H]1[C@@H]2C3=CN4CC[C@]34[C@]12C   activation energy -7 ± 3 kJ/mol; energy change -450 ± 3 kJ/mol
  CC1=C[C@@]1(C)[C@@]12C=CN1CC2   activation energy 23 ± 3 kJ/mol; energy change -474 ± 3 kJ/mol